Easiest reactions found, calculated (gas phase, electronic energies; reactants and products apart; closed-shell steps only; machine-learned potential)

{"reactant": "C=C[C@H]1S[C@H](CO)[C@@H](P)[C@H]1C", "reactions_kcal_mol": [{"product": "C[C@@H]1[C@@H]2P[C@@H](C)[C@H]1S[C@@H]2CO", "barrier": 69.8, "reaction_energy": -19.7, "error": 0.8}, {"product": "C=C[C@H]1SC[C@@H](P)[C@H]1C.C=O", "barrier": 102.8, "reaction_energy": 22.4, "error": 0.8, "type": "loss of formaldehyde"}]}


{"reactant": "CNN1BC1C", "reactions_kcal_mol": [{"product": "C/C=[BH-]\\N=[NH+]/C", "barrier": 17.1, "reaction_energy": 1.3, "error": 0.5, "type": "ring opening"}, {"product": "C/C=[BH-]\\N=[NH+]\\C", "barrier": 17.4, "reaction_energy": -0.1, "error": 0.5, "type": "ring opening"}, {"product": "CC1[BH-]2N1[NH+]2C", "barrier": 17.9, "reaction_energy": -6.7, "error": 0.4, "type": "ring closure (ring of 3)"}, {"product": "CN[N+]1=C(C)[BH2-]1", "barrier": 40.8, "reaction_energy": 7.8, "error": 0.4, "type": "[1,2] hydrogen shift"}, {"product": "B/N=C\\C.C=N", "barrier": 50.6, "reaction_energy": -20.8, "error": 0.5}, {"product": "C/C=N\\BNC", "barrier": 55.1, "reaction_energy": -73.6, "error": 2.1}, {"product": "CC1=NB1.CN", "barrier": 58.9, "reaction_energy": -10.7, "error": 0.5, "type": "loss of methylamine"}]}


{"reactant": "C#C[C@H]1C[C@@H]1F.O=NCCOP", "reactions_kcal_mol": [{"product": "F[C@H]1C[C@@H]1/C=C/O/N=C/COP", "barrier": 33.7, "reaction_energy": -44.8, "error": 0.9, "type": "addition"}]}


{"reactant": "C=C(O)[C@]1(C)C[C@H](NC)CP1", "reactions_kcal_mol": [{"product": "CN[C@@H]1CP[C@](C)(C(C)=O)C1", "barrier": 60.0, "reaction_energy": -10.2, "error": 0.8, "type": "[1,3] hydrogen shift"}, {"product": "CN[C@H](CP)C[C@@]1(C)CC1=O", "barrier": 71.0, "reaction_energy": 37.3, "error": 0.8}, {"product": "C=C=O.CN[C@@H]1CP[C@@H](C)C1", "barrier": 92.7, "reaction_energy": 19.5, "error": 0.8, "type": "loss of ketene"}, {"product": "C=C(O)C(C)(C/C=N/C)PC", "barrier": 98.7, "reaction_energy": 12.7, "error": 0.8}]}


{"reactant": "C=C1N=CCN1SCC(=O)F", "reactions_kcal_mol": [{"product": "CC1=NCC=N1.O=C(F)C=S", "barrier": 28.3, "reaction_energy": 9.6, "error": 0.8}, {"product": "F[C@]12CSN3C[C@H](N=C3C1)O2", "barrier": 46.4, "reaction_energy": 37.4, "error": 0.8}, {"product": "C=C1NC2CN1SC=C(F)O2", "barrier": 53.0, "reaction_energy": 19.9, "error": 0.8}, {"product": "Cc1nccn1SCC(=O)F", "barrier": 75.7, "reaction_energy": -21.0, "error": 0.8, "type": "[1,5] hydrogen shift"}]}


{"reactant": "C/N=C/N=C(N)N", "reactions_kcal_mol": [{"product": "CN/C=N\\C(=N)N", "barrier": 7.1, "reaction_energy": 0.3, "error": 0.5, "type": "[1,5] hydrogen shift"}, {"product": "C/N=C/NC(=N)N", "barrier": 41.4, "reaction_energy": 2.4, "error": 0.5, "type": "[1,3] hydrogen shift"}, {"product": "N=C(N)N.[C-]#[N+]C", "barrier": 90.5, "reaction_energy": 28.6, "error": 0.5}]}


{"reactant": "CCNC(C)(CC)C(C)=O", "reactions_kcal_mol": [{"product": "CC[C@]1(C)NCC[C@]1(C)O", "barrier": 78.9, "reaction_energy": -3.1, "error": 0.7}, {"product": "C.C=NC(C)(CC)C(C)=O", "barrier": 106.5, "reaction_energy": 17.3, "error": 0.7, "type": "loss of methane"}]}


{"reactant": "C=C1OSSCC1Br", "reactions_kcal_mol": [{"product": "Br.C=C1C=CSSO1", "barrier": 48.2, "reaction_energy": 11.7, "error": 2.1, "type": "loss of hydrogen bromide"}, {"product": "C=C(Br)C(=C)O[SH]=S", "barrier": 49.9, "reaction_energy": 28.0, "error": 0.6}, {"product": "C=CC(=C)OS(=S)Br", "barrier": 52.0, "reaction_energy": 13.2, "error": 2.1}, {"product": "BrCC1=CCSSO1", "barrier": 52.4, "reaction_energy": -6.3, "error": 2.1, "type": "[1,3] shift of a group"}, {"product": "C=C(OS)C(Br)C=S", "barrier": 62.3, "reaction_energy": 23.6, "error": 2.1}]}